Lowest calculated barriers found (gas phase, no zero-point energy; products apart)

{"reactant": "C#CC(=C=N)COC", "reactions_kcal_mol": [{"product": "C#CC(=C)C#N.CO", "reaction_energy": -7.5, "barrier": 41.7, "error": 0.6, "type": "loss of methanol"}, {"product": "C#CC(=C)C=N.C=O", "reaction_energy": 1.9, "barrier": 50.4, "error": 0.6, "type": "loss of formaldehyde"}, {"product": "C=C=C(C#N)COC", "reaction_energy": -24.2, "barrier": 58.3, "error": 0.6, "type": "[1,5] hydrogen shift"}, {"product": "C#CC1(COC)C=N1", "reaction_energy": 18.0, "barrier": 62.7, "error": 0.6}, {"product": "C=C=C1COCC1=N", "reaction_energy": -28.4, "barrier": 64.4, "error": 2.1}]}

{"reactant": "O=[N+]([O-])CC(CO)CO", "reactions_kcal_mol": [{"product": "C=C(CO)CO.O=NO", "reaction_energy": 18.9, "barrier": 53.3, "error": 0.6}, {"product": "O=NOCC(CO)CO", "reaction_energy": 2.6, "barrier": 62.8, "error": 0.7, "type": "[1,2] shift of a group"}, {"product": "OC[C@@H]1CN(O)O[C@@H]1O", "reaction_energy": -0.6, "barrier": 63.0, "error": 2.1}, {"product": "[O-]/[N+](O)=C\\C(CO)CO", "reaction_energy": 11.0, "barrier": 66.6, "error": 0.6, "type": "[1,3] hydrogen shift"}, {"product": "[O-]/[N+](O)=C/C(CO)CO", "reaction_energy": 15.9, "barrier": 70.5, "error": 0.6, "type": "[1,3] hydrogen shift"}, {"product": "O.O=[N+]1CC(C[O-])CO1", "reaction_energy": 72.6, "barrier": 75.3, "error": 2.1, "type": "loss of water"}, {"product": "C=CCO.C=O.O=NO", "reaction_energy": 40.3, "barrier": 75.7, "error": 0.7}]}